Calculated relative energies of isomers, kJ/mol (gas phase, electronic energies; best shapes found)

O=C(O)C[SiH2]Cl  0
C=C(O)O[SiH2]Cl  15 ± 2
OC(O)=C[SiH2]Cl  86 ± 2

O=C(/C=C/c1ccco1)OCCl  0
O=CC=C=C/C=C/C(=O)OCCl  146 ± 4
O=C(C=C=C1C=CCO1)OCCl  155 ± 4
O=C(C=C=C1CC=CO1)OCCl  156 ± 4